Lowest calculated barriers found (gas phase, no zero-point energy; reactants and products apart; ±0.6 kcal/mol)

Start: CCC(CNC)OC=O
  CCC(O)CN(C)C=O   Ea = 47 kcal/mol; ΔE -5 kcal/mol
  C/C=C/CNC.O=CO   Ea = 51 kcal/mol; ΔE 17 kcal/mol  (loss of formic acid)
  CC/C=C/NC.O=CO   Ea = 53 kcal/mol; ΔE 12 kcal/mol  (loss of formic acid)
  CC/C=C\NC.O=CO   Ea = 53 kcal/mol; ΔE 14 kcal/mol  (loss of formic acid)
  CCCCNC.O=C=O   Ea = 81 kcal/mol; ΔE -16 kcal/mol  (loss of carbon dioxide)

Start: CN1C(=N)C[C@@H](CF)[C@]1(C)O
  CNC(=N)CC(CF)C(C)=O   Ea = 47 kcal/mol; ΔE 6 kcal/mol
  C/N=C(\N)CC(CF)C(C)=O   Ea = 51 kcal/mol; ΔE 6 kcal/mol
  CC1=C(CF)CC(=N)N1C.O   Ea = 57 kcal/mol; ΔE 17 kcal/mol  (loss of water)
  C=C1C(CF)CC(=N)N1C.O   Ea = 58 kcal/mol; ΔE 13 kcal/mol  (loss of water)
  C=C1CC(=N)N(C)C1(C)O.F   Ea = 67 kcal/mol; ΔE 11 kcal/mol  (loss of hydrogen fluoride)
  C.CN1C(=N)CC(CF)C1=O   Ea = 79 kcal/mol; ΔE -6 kcal/mol  (loss of methane)
  CNC(=N)C/C(CF)=C(\C)O   Ea = 81 kcal/mol; ΔE 17 kcal/mol
  CC(=O)N(C)C(=N)CCCF   Ea = 91 kcal/mol; ΔE 3 kcal/mol

Start: C=CC(=O)S.O=C1OC2CN12
  C=C=C(S)O[C@@]1(O)O[C@@H]2CN21   Ea = 55 kcal/mol; ΔE 34 kcal/mol  (addition)

Start: C=C(C)C1=C(NC)C1
  C/N=C1\CC1=C(C)C   Ea = 37 kcal/mol; ΔE -4 kcal/mol  ([1,5] hydrogen shift)
  C=C(C)C(=C)[C]NC   Ea = 38 kcal/mol; ΔE 2 kcal/mol  (ring opening)
  C=[NH+][C-]1CC1=C(C)C   Ea = 52 kcal/mol; ΔE 28 kcal/mol  ([1,6] hydrogen shift)
  CNC1=CC1=C(C)C   Ea = 60 kcal/mol; ΔE 6 kcal/mol  ([1,5] hydrogen shift)
  C=C(C)C(C)=C=NC   Ea = 83 kcal/mol; ΔE -25 kcal/mol